Isomers by computed energy, kJ/mol (gas phase, electronic energies; best shapes found)

isomer,energy
C=CC(C)(F)ONC(C)=O,0
CC(=O)ONC/C=C(/C)F,4 ± 3
C=C[C@@](C)(F)O[C@@]1(C)NO1,105 ± 3
C=CC(C)(F)OC(=C)NO,112 ± 3

isomer,energy
BNCC(C)C#N,0
CC1(C#N)[BH2-][NH2+]C1,86 ± 2
BC(C)(C#N)CN,161 ± 2

isomer,energy
CC/C=C\C(=S)Br,0
C/C=C/C=C(/S)Br,6 ± 2
C[C@H]1C(S)=C[C@H]1Br,27 ± 2
C[C@@H]1C[C@H]2S[C@@]12Br,33 ± 2
C[C@H]1C(Br)=C[C@@H]1S,41 ± 2
C[C@@H]1C=C[C@]1(S)Br,51 ± 2

isomer,energy
COC(=O)C(C)(C)O,0
COC(=O)CC(C)O,2 ± 1
CO[C@@]1(O)C[C@@]1(C)O,167 ± 1

isomer,energy
C/N=C(\F)COCCN,0
CN(N)C1(F)CCOC1,24 ± 3
C=CC(F)(CO)N(C)N,64 ± 3

isomer,energy
N=COC(=N)C(O)(F)C(=O)Cl,0
C=NOC(F)(C(N)=O)C(=O)Cl,100 ± 3
C=NOC(F)(C(=N)O)C(=O)Cl,155 ± 3
N=C1OCNOC1(F)C(=O)Cl,172 ± 3
N#CC(F)(ONCO)C(=O)Cl,199 ± 3
N=C1OC[NH+]([O-])C1(F)C(=O)Cl,266 ± 3